Isomers, calculated energies in kcal/mol (gas phase, no zero-point energy; best shapes found; from a machine-learned potential, ±0.6 kcal/mol)

isomer,energy
C#CCCO[SiH](F)CF,0
FC(F)[SiH]1C=CCCO1,12
FC(F)/C=C1/CCO[SiH2]1,16
C=C1CCO[SiH]1C(F)F,19
C#CCCO[SiH2]C(F)F,54

isomer,energy
FC(F)C1CO[SiH2]OC1,0
FC(F)CC1CO[SiH2]O1,1
FC(F)[SiH]1OCCCO1,2
C[C@H]1CO[Si@@H](C(F)F)O1,3
C[C@H]1CO[Si@H](C(F)F)O1,3
CC(=O)CO[SiH2]C(F)F,37
O=CCCO[SiH2]C(F)F,43
OC/C=C/O[SiH2]C(F)F,55
FC(F)[SiH2]OCC1CO1,65